Loss of ketene: 6 computed examples (electronic energies, gas phase; products apart; closed-shell steps only; machine-learned potential)

barrier, reaction energy in kJ/mol
C=C(O)/N=C\Cl → C=C=O.N=CCl: 184 ± 2, +51 ± 2
CC(=O)CP(C)(C)=O → C=C=O.C=P(C)(C)O: 259 ± 2, +272 ± 2
CC(=O)CC(C)=C(C)C → C=C(C)C(C)C.C=C=O: 280 ± 9, +121 ± 2
C#CO[Si](C)(F)OC → C=C=O.C=[Si](F)OC: 286 ± 2, +252 ± 2
CC(=O)C(C)(C#N)ON → C=C=O.CC(=C=N)ON: 317 ± 3, +242 ± 3
CC(=O)C(C)(C)CCBr → C=C=O.CC(C)CCBr: 384 ± 3, +115 ± 3